Hydrogen transfer between molecules: 7 computed examples (gas phase, no zero-point energy; relative to the pair in contact; products in contact; machine-learned potential, ±0.6 kcal/mol)

(barrier, reaction energy; kcal/mol)
N#C/C=C\CF.[CH2-]C#N → CC#N.N#C/C=[C-]\CF: 12.8, 3.5
C/C=C/C#N.[CH2-]C#N → C/C=[C-]/C#N.CC#N: 10.1, 1.6
CC(=O)O/C=C\C#N.[CH2-]C#N → C=C([O-])O/C=C\C#N.CC#N: 5.3, -19.8
C=C[O-].N#C/C=C\F → CC=O.N#C/C=[C-]\F: 22.6, 13.2
N#C/C=C/CF.[C-]#N → C#N.N#C/[C-]=C/CF: 17.7, 17.0
C/C=C\C#N.C[O-] → C/[C-]=C\C#N.CO: 4.4, 3.8
C=C[O-].CC(=O)O/C=C/C#N → C=CO.CC(=O)O/C=[C-]/C#N: 4.1, 0.1